Calculated barriers (gas phase, no zero-point energy; relative to separate molecules; closed-shell steps only; from a machine-learned potential, ±3 kJ/mol)

CNC.FC(F)(F)CS
1. CNC.F.FC1(F)CS1; Ea = 242 kJ/mol  (loss of hydrogen fluoride)
2. CN.CSCC(F)(F)F; Ea = 269 kJ/mol
3. CN(C)CC(F)(F)F.S; Ea = 288 kJ/mol